Computed reactions, easiest found (gas phase, no zero-point energy; products apart; ±3 kJ/mol)

Reactant: BN(C)C(=S)/C=C\CC
Product: BN(C)C1=CC(CC)S1
Barrier: 143 kJ/mol
Reaction energy: 13 kJ/mol

Reactant: BN(C)C(=S)/C=C\CC
Product: B=NC.CCCC=C=S
Barrier: 236 kJ/mol
Reaction energy: 123 kJ/mol

Reactant: BN(C)C(=S)/C=C\CC
Product: BN(C)C(S)=C=CCC
Barrier: 257 kJ/mol
Reaction energy: 98 kJ/mol

Reactant: BN(C)C(=S)/C=C\CC
Product: CCC/C=C1\SBN1C
Barrier: 349 kJ/mol
Reaction energy: -82 kJ/mol